Computed barriers for different R in [R]CC#N with phosphaethene (gas phase, electronic energies; relative to separate molecules; lowest routes found; ±2 kJ/mol)

R = propargyl: C#CCCC#N.C=P → C#CCCC12C[PH]1=N2

barrier, reaction energy (kJ/mol)
chloro: 186, -80
propargyl: 194, -63
fluoromethyl: 196, -64
H: 197, -55
cyclopropyl: 201, -58